Isomers by computed energy, eV (electronic energies, gas phase; best shapes found; ±0.02 eV)

CC1N=CC(=O)CN1  0.00
C=NC(C)/N=C\C=O  1.14
C=CN(C=C=O)CN  1.35
CC1NCN1C=C=O  1.78
CC1N2C=C(O)N1C2  2.64

---

CCC1(Br)CCC1=O  0.00
CCC(Br)CC=C=O  0.08
CC[C@]1(Br)C[C@@H]1C=O  0.35
CC[C@]1(Br)C[C@H]1C=O  0.38
CCC1(Br)CC=C1O  0.57

---

C=C1CNCC1(C)Cl  0.00
C=NC/C(C)=C(/C)Cl  0.57
C=NCC(Cl)=C(C)C  0.60
C=C(Cl)C1(C)CN1C  1.22

---

CC1CN=NNC1  0.00
C=CCNNN=C  1.35
CC1C=[NH+]N[N-]C1  2.10